Computed reactions and their energies (gas phase, no zero-point energy; products apart; machine-learned potential, ±0.7 kcal/mol)

Reactions of CC1(C)CCC(N)=C1N=O

| product | reaction energy (kcal/mol) | kind |
|---|---|---|
| CC1(C)CCC(=N)/C1=N\O | -7.5 | [1,5] hydrogen shift |
| C.CC1=C(N=O)C(N)=CC1 | 24.9 | loss of methane |
| CC1(C)/C(=N/O)[C@@]2(N)C[C@@H]12 | 27.3 |  |